Lowest calculated barriers found (gas phase, electronic energies; relative to separate molecules; closed-shell steps only)

product, barrier, reaction energy (kJ/mol)

C#CCC1CS1.C=CC(=C)OC
COC1=CCC=C(CC2CS2)C1	113 ± 4	-249 ± 4
COC1=CCC(CC2CS2)=CC1	119 ± 4	-249 ± 4
C=C(OC)[C@H](C)C=C=C[C@H]1CS1	142 ± 4	-106 ± 4
C#CC[C@H]1S[C@@H]1C/C=C(\C)OC	220 ± 4	-105 ± 4


C=CC(=C)OC.CS(=O)(=O)C1CS1
C=C(OC)C(C)OS(=C)(=O)C1CS1	261 ± 4	141 ± 4
COC1=CCOS(C)(=O)(C2CS2)C1	284 ± 5	192 ± 4


C#CC1CS1.C=CC(=C)OC
C=CC1(OC)CC=C=CCS1	113 ± 3	-90 ± 3
C#CC([S-])CC/C(C=C)=[O+]\C	129 ± 3	89 ± 9


C=CN(C)C.O=CC1CS1
CC(O/C=C1\CS1)N(C)C	149 ± 3	12 ± 3
C=CN(C)CSC(C)C=O	253 ± 9	-86 ± 3


C=CN(C)C.CC(=O)CC1CS1
CC(=O)C[C@H]1S[C@H]1[C@@H](C)N(C)C	225 ± 4	-82 ± 4


C=CN(C)C.CCC1CS1
C/C=C/CSC(C)N(C)C	182 ± 3	-74 ± 3
C[C@H](CC[C@@H]1CS1)N(C)C	333 ± 9	-77 ± 3